Computed activation energies (gas phase, no zero-point energy; relative to separate molecules)

CC(N=S)C(=O)Cl

| product | barrier (eV) | kind |
|---|---|---|
| C/C=N\SC(=O)Cl | 1.91 ± 0.09 | [1,3] shift of a group |
| CC(=C=O)N=S.Cl | 1.99 ± 0.09 | loss of hydrogen chloride |
| C/C(=N/S)C(=O)Cl | 2.07 ± 0.09 | [1,3] hydrogen shift |
| CC1=NSOC1Cl | 2.21 ± 0.09 |  |

---

C#CC#CN=C.O=CC(Cl)CS

| product | barrier (eV) | kind |
|---|---|---|
| C#C/C(=[C-]/[NH+]=C)SCC(Cl)C=O | 1.51 ± 0.04 | addition |
| C=NC1=C=C=CO[C@@H]1[C@H](Cl)CS | 1.66 ± 0.04 | [4+2] cycloaddition |
| C=NC1=C=C=CO[C@@H]1[C@@H](Cl)CS | 1.74 ± 0.04 | [4+2] cycloaddition |
| C#CC(=C=NC)C(=O)C(Cl)CS | 1.86 ± 0.04 | addition |

---

C[C@@H]1CO[C@](C)(O)C1

| product | barrier (eV) | kind |
|---|---|---|
| CC(=O)CC(C)CO | 1.86 ± 0.01 |  |
| C.CC1COC(=O)C1 | 3.66 ± 0.02 | loss of methane |

---

O=C/C=C(N=O)/N=C/CO

| product | barrier (eV) | kind |
|---|---|---|
| O=C=CC(/N=C/CO)=N\O | 1.02 ± 0.03 | [1,5] hydrogen shift |
| O=C1CC(/N=C/CO)=NO1 | 1.07 ± 0.03 |  |